Calculated reaction path (electronic energies, gas phase; from a machine-learned potential, ±2 kJ/mol)

C[C@@H](O)[C@@H](C)NO → CC(=N)C(C)O.O (loss of water)

18
reactant, positions in Å
C -0.18 0.63 1.92
C 0.57 0.36 0.63
O 1.71 -0.39 0.99
C -0.28 -0.36 -0.42
C -1.63 0.30 -0.64
N 0.33 -0.42 -1.76
O 1.67 -0.96 -1.68
H -0.64 -0.30 2.28
H 0.53 0.97 2.67
H -0.95 1.38 1.79
H 0.88 1.33 0.19
H 2.10 -0.73 0.18
H -0.42 -1.39 -0.09
H -2.16 -0.19 -1.45
H -2.24 0.24 0.26
H -1.51 1.36 -0.90
H 0.50 0.54 -2.06
H 1.60 -1.75 -2.22

18
transition state, 247 kJ/mol above the reactant
C -0.02 0.54 1.84
C 0.59 0.76 0.46
O 1.92 0.28 0.40
C -0.25 0.12 -0.65
C -1.70 0.53 -0.79
N 0.39 -0.13 -1.84
O 0.81 -1.99 -1.01
H -0.12 -0.53 2.03
H 0.63 0.97 2.59
H -1.00 1.00 1.92
H 0.66 1.84 0.27
H 1.87 -0.68 0.27
H -0.19 -1.07 -0.38
H -2.14 0.03 -1.65
H -2.27 0.26 0.10
H -1.78 1.60 -0.93
H 1.40 -0.01 -1.70
H 1.06 -2.90 -1.24

18
product, -147 kJ/mol relative to the reactant
C -0.05 0.60 1.60
C 0.58 0.93 0.25
O 1.89 0.43 0.15
C -0.29 0.45 -0.92
C -1.75 0.79 -0.87
N 0.18 -0.21 -1.90
O 0.92 -2.34 0.09
H -0.20 -0.47 1.69
H 0.62 0.93 2.38
H -1.01 1.10 1.73
H 0.67 2.02 0.15
H 1.84 -0.52 0.33
H 0.43 -2.16 -0.71
H -2.20 0.59 -1.84
H -2.25 0.19 -0.11
H -1.90 1.84 -0.61
H 1.19 -0.30 -1.77
H 1.17 -3.26 0.05

Changing bonds at start, saddle and product (Å; atoms numbered as listed): C4–H13 1.09, 1.22, 2.72; N6–O7 1.44, 2.08, 3.01; O7–H13 2.65, 1.50, 0.96